Calculated reactions, lowest barriers found (electronic energies, gas phase; reactants and products apart; closed-shell steps only)

reaction, reaction energy, barrier (kcal/mol)
C=C(Br)/C(F)=C1/NO1>>C=C(Br)C1(F)NC1=O  -49.5 ± 0.6  10.9 ± 2.1
C=C(Br)/C(F)=C1/NO1>>FC1=C(Br)CC12NO2  -6.6 ± 0.6  37.2 ± 0.6
CN=C=CBr.NCc1ncc[nH]1>>C/N=C(/CBr)NCc1ncc[nH]1  -40.0 ± 0.8  34.2 ± 0.8
CN=C=CBr.NCc1ncc[nH]1>>C=N/C(=C\Br)C1CNC(CN)=N1  -13.9 ± 0.9  38.4 ± 0.8
CN=C=CBr.NCc1ncc[nH]1>>C/N=C(/CBr)C1C=NC(CN)=N1  -18.9 ± 0.8  38.6 ± 0.8
CN=C=CBr.NCc1ncc[nH]1>>CN/C(=C\Br)C1C=NC(CN)=N1  -16.3 ± 0.8  39.9 ± 0.8
CN=C=CBr.NCc1ncc[nH]1>>CN(C#CBr)C1CN=C(CN)N1  +15.5 ± 0.8  53.9 ± 0.8
CN=C=CBr.NCc1ncc[nH]1>>NC[C@H]1N=C[C@H](CN=C=CBr)N1  +6.4 ± 0.8  61.6 ± 0.9
CN[C@H](C)[C@@H](N)PC>>C.C/N=C/C(N)PC  +13.5 ± 0.6  83.0 ± 2.1
CN[C@H](C)[C@@H](N)PC>>CCNC.CPC=N  +23.1 ± 0.6  107.3 ± 0.6
CCC(=O)OCON>>CCC1(O)NOCO1  +6.1 ± 0.6  43.8 ± 0.6
CCC(=O)OCON>>CCC(=O)OC[NH2+][O-]  +18.1 ± 0.6  64.5 ± 2.1
CCC(=O)OCON>>C/C=C(/O)OCON  +23.4 ± 0.6  74.5 ± 0.6
CCC(=O)OCON>>CC=C=O.NOCO  +37.6 ± 0.6  74.9 ± 0.6
CCC(=O)OCON>>C=O.CCC(=O)ON  +15.7 ± 0.6  81.3 ± 2.1
O=COO.[N-]=[N+]=CF>>OO[C@H]1ON=N[C@@H]1F  -10.6 ± 0.6  9.5 ± 0.6
O=COO.[N-]=[N+]=CF>>OO[C@H]1N=N[C@@H](F)O1  -30.6 ± 0.6  17.6 ± 0.6
O=COO.[N-]=[N+]=CF>>OO[C@H]1N=N[C@H](F)O1  -30.2 ± 0.6  17.9 ± 0.6
CCN(C#N)C=O>>CCN=C=N.[C-]#[O+]  +14.0 ± 0.5  57.4 ± 0.5
CCN(C#N)C=O>>CC/N=C/OC#N  +25.6 ± 0.5  58.1 ± 0.5
CCN(C#N)C=O>>C=C.N#C/N=C/O  +30.1 ± 0.5  59.0 ± 0.5
CCN(C#N)C=O>>C=C.N=C=NC=O  +33.3 ± 0.5  60.7 ± 0.5
CCN(C#N)C=O>>CCN=C=NC=O  +10.6 ± 0.5  64.3 ± 0.5
CCN(C#N)C=O>>C=C.N#C/N=C\O  +30.1 ± 0.5  66.1 ± 0.5
CCN(C#N)C=O>>C=C.N#CNC=O  +25.1 ± 0.5  82.5 ± 0.5
C#CC=[N+]=[N-].CNC>>C#C[CH-][NH+](C)C.N#N  -16.1 ± 0.6  22.7 ± 0.6
C#CC=[N+]=[N-].CNC>>C#CC#[N+][NH-].CNC  +23.4 ± 0.6  33.6 ± 0.6
C#CC=[N+]=[N-].CNC>>C=C=C[N+](=[N-])N(C)C  +17.3 ± 0.6  54.2 ± 0.6
C[C@H](S)[C@H](N=O)/C(N)=C\Br>>CC=S.N/C(=C\N=O)CBr  +10.6 ± 0.7  29.5 ± 0.7
C[C@H](S)[C@H](N=O)/C(N)=C\Br>>C[C@@H]1S[C@@](N)(CBr)[C@H]1N=O  -4.5 ± 0.7  38.1 ± 0.8